Calculated relative energies of isomers, kcal/mol (electronic energies, gas phase; best shapes found; machine-learned potential, ±0.4 kcal/mol)

| isomer | energy |
|---|---|
| Cc1ccc[nH]1 | 0.0 |
| Cn1cccc1 | 7.2 |
| CC1=NC=CC1 | 13.9 |
| CC1C=CC=N1 | 15.6 |
| CC1C=CN=C1 | 19.2 |